Easiest reactions found, calculated (electronic energies, gas phase; products apart, ions in contact; closed-shell steps only; machine-learned potential)

**C#CCCC(N=O)[N+](=O)[O-]**

| product | barrier (eV) | reaction energy (eV) | kind |
|---|---|---|---|
| C#CCC/C=N\[O-].O=[N+]=O | 1.63 ± 0.09 | 1.17 ± 0.09 | dissociation |
| C#CCC/C=N/[O-].O=[N+]=O | 1.63 ± 0.09 | 1.24 ± 0.09 | dissociation |
| C#CCC/C(N=O)=[N+](\[O-])O | 2.38 ± 0.03 | 0.11 ± 0.03 | [1,3] hydrogen shift |
| C#C[C@@H]1C[C@H](N=O)N(O)O1 | 2.46 ± 0.09 | 0.32 ± 0.03 |  |
| C#C[C@@H]1C[C@@H](N=O)N(O)O1 | 2.52 ± 0.09 | 0.36 ± 0.03 |  |

---

**C#CC(C)N=O**

| product | barrier (eV) | reaction energy (eV) | kind |
|---|---|---|---|
| CC=C=CN=O | 1.24 ± 0.09 | -0.21 ± 0.02 | [1,3] shift of a group |
| Cc1ccon1 | 1.54 ± 0.02 | -2.79 ± 0.02 |  |
| C#CC=C.N=O | 2.06 ± 0.02 | 1.12 ± 0.02 |  |
| Cc1cnoc1 | 2.10 ± 0.02 | -2.68 ± 0.02 |  |
| C#C/C(C)=N/O | 2.71 ± 0.02 | -0.83 ± 0.02 | [1,3] hydrogen shift |

---

**O=NC(Br)CC1CC1**

| product | barrier (eV) | reaction energy (eV) | kind |
|---|---|---|---|
| C=C1CC1.O/N=C/Br | 2.52 ± 0.02 | 1.07 ± 0.02 |  |
| C=CCCO/N=C/Br | 2.53 ± 0.02 | -0.36 ± 0.02 |  |
| O/N=C(/Br)CC1CC1 | 2.77 ± 0.02 | -0.66 ± 0.02 | [1,3] hydrogen shift |
| C=CCCC(Br)N=O | 3.05 ± 0.09 | -0.22 ± 0.02 |  |
| C=C(C)CC(Br)N=O | 3.14 ± 0.09 | -0.34 ± 0.02 |  |
| CC/C=C/C(Br)N=O | 3.50 ± 0.09 | -0.29 ± 0.02 |  |

---

**CN(C)CC(N=O)P(C)C**

| product | barrier (eV) | reaction energy (eV) | kind |
|---|---|---|---|
| C=PC.CN(C)C/C=N\O | 1.39 ± 0.03 | 0.68 ± 0.03 |  |
| CN(C)C/C(=N\O)P(C)C | 1.82 ± 0.03 | -0.71 ± 0.03 | [1,3] hydrogen shift |
| CN(C)C/C(=N/O)P(C)C | 2.47 ± 0.03 | -0.60 ± 0.03 | [1,3] hydrogen shift |
| C=PC.CN(C)CCN=O | 3.81 ± 0.03 | 1.37 ± 0.03 |  |

---

**CC(=O)OC(CC#N)N=O**

| product | barrier (eV) | reaction energy (eV) | kind |
|---|---|---|---|
| CC1(O)ON=C(CC#N)O1 | 1.75 ± 0.03 | -0.74 ± 0.03 |  |
| C[C@@]1(O)N=C=C[C@@H](N=O)O1 | 2.99 ± 0.03 | 2.73 ± 0.03 |  |
| C=C(O)OC(CC#N)N=O | 3.36 ± 0.03 | 1.26 ± 0.03 | [1,3] hydrogen shift |

---

**CC(=O)NC(CS)N=O**

| product | barrier (eV) | reaction energy (eV) | kind |
|---|---|---|---|
| CC(=O)N/C(CS)=N\O | 1.38 ± 0.03 | -0.61 ± 0.03 |  |
| C=S.CC(=O)N/C=N\O | 1.46 ± 0.03 | 0.73 ± 0.03 |  |
| C[C@@]1(O)N[C@@H](N=O)CS1 | 1.52 ± 0.03 | 0.39 ± 0.03 |  |
| C/C(O)=N\C(CS)N=O | 2.03 ± 0.03 | 0.53 ± 0.03 | [1,3] hydrogen shift |
| C/C(O)=N/C(CS)=N\O | 2.26 ± 0.03 | -0.38 ± 0.03 |  |
| CC(=N)O.O=N/C=C\S | 2.61 ± 0.03 | 1.19 ± 0.09 |  |
| CC(=O)N/C(CS)=N/O | 2.84 ± 0.03 | -0.75 ± 0.03 | [1,3] hydrogen shift |
| CC(=O)/[NH+]=C/N=O.C[S-] | 3.57 ± 0.03 | 2.06 ± 0.09 |  |

---

**CC(=O)C(CC=O)N=O**

| product | barrier (eV) | reaction energy (eV) | kind |
|---|---|---|---|
| CC(=O)C1=NOC(O)C1 | 1.25 ± 0.03 | -1.22 ± 0.03 |  |
| CC1=C(N=O)CC(O)O1 | 1.59 ± 0.03 | -0.29 ± 0.03 |  |
| C[C@@]1(O)OC=C[C@@H]1N=O | 1.88 ± 0.03 | 0.14 ± 0.03 |  |
| C=C=O.O=CC/C=N/O | 2.09 ± 0.03 | 0.58 ± 0.03 | loss of ketene |
| C=C1O[C@@H](O)C[C@@H]1N=O | 2.15 ± 0.03 | 0.17 ± 0.03 |  |
| C[C@@H]1OC(=O)C[C@H]1N=O | 2.59 ± 0.03 | -0.80 ± 0.03 |  |

---

**CC(=O)NC(CO)N=O**

| product | barrier (eV) | reaction energy (eV) | kind |
|---|---|---|---|
| C=O.CC(=O)N/C=N/O | 1.39 ± 0.03 | 0.35 ± 0.03 | loss of formaldehyde |
| C[C@@]1(O)N[C@@H](N=O)CO1 | 1.93 ± 0.03 | 0.37 ± 0.03 |  |
| C/C(O)=N\C(CO)N=O | 2.29 ± 0.03 | 0.57 ± 0.03 | [1,3] hydrogen shift |
| CC1=NC(CO)N(O)O1 | 2.37 ± 0.03 | 0.91 ± 0.03 |  |
| C=C(O)NC(CO)N=O | 3.22 ± 0.03 | 1.21 ± 0.03 | [1,3] hydrogen shift |

---

**CCCC(Cc1ccccc1)N=O**

| product | barrier (eV) | reaction energy (eV) | kind |
|---|---|---|---|
| CCC/C(Cc1ccccc1)=N/O | 2.85 ± 0.04 | -0.75 ± 0.04 | [1,3] hydrogen shift |

---

**O=NCCc1ccncc1**

| product | barrier (eV) | reaction energy (eV) | kind |
|---|---|---|---|
| C=NOC1C=NC=CC1=C | 2.17 ± 0.03 | 1.15 ± 0.03 | [3,3] sigmatropic shift |
| O/N=C/Cc1ccncc1 | 2.66 ± 0.03 | -0.67 ± 0.03 | [1,3] hydrogen shift |
| C1=CC2(CC=N1)CC=NO2 | 2.79 ± 0.03 | 0.22 ± 0.03 |  |
| [O-]/N=C/CC1=CC=[N+]=CC1 | 3.29 ± 0.09 | 2.09 ± 0.09 | [1,4] hydrogen shift |
| O=[N+]=CCC1=CC[N-]C=C1 | 4.54 ± 0.09 | 2.13 ± 0.09 | [1,5] hydrogen shift |

---

**CC#CCC(N=O)[N+](=O)[O-]**

| product | barrier (eV) | reaction energy (eV) | kind |
|---|---|---|---|
| CC#CC/C=[N+](\[O-])ON=O | 1.30 ± 0.03 | 0.77 ± 0.03 | [1,3] shift of a group |
| C=C=C(C)O/[N+]([O-])=C\N=O | 2.12 ± 0.03 | 1.01 ± 0.03 | [3,3] sigmatropic shift |
| CC#CCC(N=O)ON=O | 2.72 ± 0.03 | -0.12 ± 0.03 | [1,2] shift of a group |

---

**CCCCN=O**

| product | barrier (eV) | reaction energy (eV) | kind |
|---|---|---|---|
| C=CC.C=NO | 2.09 ± 0.09 | 0.49 ± 0.02 | loss of propene |
| CCC/C=[NH+]/[O-] | 2.21 ± 0.02 | -0.16 ± 0.02 | [1,2] hydrogen shift |
| CCC/C=N/O | 2.66 ± 0.02 | -0.69 ± 0.02 | [1,3] hydrogen shift |
| CCC/C=N\O | 2.86 ± 0.02 | -0.68 ± 0.02 | [1,3] hydrogen shift |
| ON1CCCC1 | 3.86 ± 0.02 | -0.62 ± 0.02 |  |